Calculated barriers for different R in [R]CNC(=O)CP(=O)(O)O ([1,3] hydrogen shift) (gas phase, electronic energies; closed-shell steps only; lowest routes found; ±0.7 kcal/mol)

R = trifluoromethyl: O=C(CP(=O)(O)O)NCC(F)(F)F → O=P(O)(O)/C=C(/O)NCC(F)(F)F

barrier, kcal/mol
CNC(=O)CP(=O)(O)O → CN/C(O)=C\P(=O)(O)O: 64.1
O=C(CP(=O)(O)O)NCC(F)(F)F → O=P(O)(O)/C=C(/O)NCC(F)(F)F: 59.5
O=C(CP(=O)(O)O)NCCl → O=P(O)(O)/C=C(/O)NCCl: 60.4
CSCNC(=O)CP(=O)(O)O → CSCN/C(O)=C\P(=O)(O)O: 61.0
CCNC(=O)CP(=O)(O)O → CCN/C(O)=C\P(=O)(O)O: 60.8